[1,3] hydrogen shift, calculated (gas phase, electronic energies; closed-shell steps only; ±0.6 kcal/mol)

reaction energy in kcal/mol
CC1CCC=C=C1N → CC1CCC=CC1=N: -42.7
CC(=O)[NH+]1CC1C1CCC1 → C/C(O)=[N+]1\CC1C1CCC1: 2.9
C=CC#CNC(N)=O → C=CC#CNC(=N)O: 11.3
C=C(O)/C=C(\Cl)CC → CC/C(Cl)=C/C(C)=O: -9.3
B/C(O)=C\C(=C)O → BC(=O)CC(=C)O: 0.3
C=C=C1C=CN1 → C=CC1=NC=C1: 4.9
C/C=C(/C)NC(C)=O → C=C(O)N/C(C)=C\C: 23.5
C=CC(=N)/C=C\O → C=CC(=N)CC=O: 5.2
C[C@H](CCCl)[C@@](C)(N)Cl → C[C-](CCCl)C(C)([NH3+])Cl: 77.9